Computed reactions, easiest found (gas phase, electronic energies; products apart; closed-shell steps only)

C=N/C(OC)=C(\Cl)Br

| product | barrier (kcal/mol) | reaction energy (kcal/mol) |
|---|---|---|
| COC1=NCC1(Cl)Br | 30.7 ± 0.6 | -12.1 ± 0.6 |
| [CH]/N=C(\OC)C(Cl)Br | 53.3 ± 0.6 | 26.4 ± 0.6 |
| C=O.CN=C=C(Cl)Br | 57.1 ± 0.6 | 21.5 ± 0.6 |
| C=NC(=O)C(C)(Cl)Br | 67.0 ± 0.6 | -31.1 ± 0.6 |
| Cl/C(Br)=C1\NCCO1 | 90.5 ± 0.6 | -23.0 ± 0.6 |

C[C@@H]1[C@H]2C[C@H]2C1(C)C

| product | barrier (kcal/mol) | reaction energy (kcal/mol) |
|---|---|---|
| C/C=C/CC=C(C)C | 65.5 ± 2.1 | -12.5 ± 0.4 |
| C=C1CC(C)(C)C1C | 67.1 ± 2.0 | -9.6 ± 0.3 |
| C[C@@H]1[C@H]2C[C@H]2C[C@@H]1C | 117.4 ± 0.5 | -17.5 ± 0.3 |